Partners for O=C(O)Cc1cccs1: lowest computed barriers found (gas phase, no zero-point energy; reactants and products apart; machine-learned potential)

formonitrile oxide: OC1(Cc2cccs2)OC=NO1, barrier 20.5 ± 0.8 kcal/mol, ΔE -27.0 ± 0.8 kcal/mol
hydroxylamine: ONC(O)(O)Cc1cccs1, barrier 31.0 ± 0.8 kcal/mol, ΔE -4.8 ± 0.8 kcal/mol
ozone: O=C(O)CC1=[S+]C=CC1OO[O-], barrier 16.0 ± 2.2 kcal/mol, ΔE 13.5 ± 2.2 kcal/mol
formic acid: O=COC(O)(O)Cc1cccs1, barrier 35.9 ± 0.8 kcal/mol, ΔE 0.9 ± 0.8 kcal/mol
nitrone: CN1COC(O)(Cc2cccs2)O1, barrier 15.2 ± 1.0 kcal/mol, ΔE -9.2 ± 1.0 kcal/mol
cyclopentadiene: O=C(O)C[C@]12SC=C[C@H]1[C@H]1C=C[C@@H]2C1, barrier 28.1 ± 1.0 kcal/mol, ΔE -11.1 ± 1.0 kcal/mol
methyl vinyl ether: COC(C)OC(=O)Cc1cccs1, barrier 23.2 ± 0.9 kcal/mol, ΔE -19.6 ± 0.9 kcal/mol
acetic acid: CC(O)(O)OC(=O)Cc1cccs1, barrier 13.1 ± 0.9 kcal/mol, ΔE 0.8 ± 0.9 kcal/mol
performic acid: O=C(O)CC1=CC=CS1=O.O=CO, barrier 18.9 ± 0.9 kcal/mol, ΔE -25.3 ± 0.9 kcal/mol
silane: OC(Cc1cccs1)O[SiH3], barrier 37.1 ± 0.7 kcal/mol, ΔE -25.8 ± 0.7 kcal/mol